Calculated reaction path (electronic energies, gas phase; ±3 kJ/mol)

CC(=O)C(CN)C(C)(C)N → C/C(O)=C/CN.C=C(C)N

26
reactant, positions in Å
C -1.684 0.691 -2.257
C -0.682 1.050 -1.192
O -0.436 2.205 -0.918
C 0.031 -0.098 -0.490
C 1.509 0.039 -0.871
N 2.324 -1.062 -0.365
C -0.306 -0.114 1.036
C 0.546 0.878 1.814
C -0.106 -1.517 1.596
N -1.714 0.227 1.286
H -2.090 1.589 -2.711
H -1.207 0.068 -3.016
H -2.487 0.097 -1.818
H -0.349 -1.035 -0.914
H 1.885 0.971 -0.454
H 1.565 0.139 -1.963
H 2.020 -1.936 -0.776
H 3.286 -0.932 -0.644
H 0.229 0.864 2.856
H 1.598 0.599 1.764
H 0.427 1.887 1.422
H 0.928 -1.832 1.490
H -0.748 -2.233 1.076
H -0.385 -1.520 2.649
H -2.336 -0.403 0.793
H -1.922 1.172 0.988

26
transition state, 200 kJ/mol above the reactant
C -1.903 0.693 -1.829
C -0.519 0.881 -1.253
O -0.285 2.028 -0.692
C 0.384 -0.144 -1.313
C 1.841 0.018 -1.006
N 2.433 -1.272 -0.607
C -0.574 -0.106 1.543
C 0.179 1.097 1.743
C 0.024 -1.462 1.646
N -1.882 -0.007 1.383
H -2.042 1.390 -2.655
H -2.069 -0.320 -2.196
H -2.665 0.939 -1.087
H 0.087 -1.064 -1.805
H 1.982 0.726 -0.190
H 2.356 0.451 -1.875
H 2.272 -1.946 -1.348
H 3.439 -1.180 -0.535
H -0.348 1.835 2.345
H 1.189 0.922 2.094
H 0.160 1.607 0.653
H 1.004 -1.481 1.170
H -0.607 -2.216 1.181
H 0.137 -1.699 2.708
H -2.412 -0.803 1.077
H -2.284 0.903 1.227

26
product, 75 kJ/mol relative to the reactant
C -2.210 1.288 -2.421
C -1.044 0.766 -1.650
O -0.701 1.638 -0.665
C -0.435 -0.394 -1.924
C 0.750 -0.980 -1.229
N 0.367 -2.190 -0.476
C 0.556 0.310 2.120
C 0.614 1.652 2.180
C 1.748 -0.553 2.399
N -0.610 -0.404 1.867
H -1.961 2.253 -2.860
H -2.494 0.599 -3.211
H -3.059 1.442 -1.755
H -0.841 -0.965 -2.751
H 1.187 -0.268 -0.525
H 1.525 -1.195 -1.972
H -0.254 -2.752 -1.044
H 1.183 -2.763 -0.293
H -0.260 2.264 2.006
H 1.530 2.142 2.471
H 0.017 1.302 -0.113
H 2.640 0.051 2.542
H 1.920 -1.251 1.578
H 1.572 -1.150 3.294
H -0.467 -1.212 1.269
H -1.376 0.165 1.542

Changing bonds at start, saddle and product (Å; atoms numbered as listed): C4–C7 1.56, 3.01, 4.22; C8–H21 1.09, 1.20, 2.40; O3–H21 2.51, 1.48, 0.97


N=C1CC(F)N=C1O → N=C1CC(F)NC1=O ([1,3] hydrogen shift)

13
reactant, positions in Å
N -1.328 -1.746 0.417
C -0.577 -0.743 0.224
C -0.472 0.603 0.897
C 0.613 1.313 0.079
F 0.060 2.382 -0.602
N 1.142 0.382 -0.898
C 0.481 -0.708 -0.818
O 0.685 -1.767 -1.587
H -1.988 -1.561 1.172
H -0.181 0.487 1.940
H -1.407 1.157 0.854
H 1.423 1.716 0.681
H 1.389 -1.536 -2.205

13
transition state, 178 kJ/mol above the reactant
N -1.276 -1.938 -0.060
C -0.534 -0.914 -0.002
C -0.546 0.298 0.918
C 0.599 1.204 0.418
F 0.074 2.372 -0.104
N 1.238 0.444 -0.616
C 0.630 -0.682 -0.891
O 1.217 -1.282 -1.841
H -2.013 -1.895 0.643
H -0.389 -0.009 1.951
H -1.488 0.838 0.858
H 1.298 1.505 1.194
H 1.905 -0.112 -1.617

13
product, -44 kJ/mol relative to the reactant
N -1.425 -1.826 -0.202
C -0.556 -0.919 -0.049
C -0.466 0.215 0.942
C 0.589 1.142 0.346
F -0.043 2.181 -0.335
N 1.310 0.322 -0.558
C 0.660 -0.829 -0.948
O 1.016 -1.593 -1.805
H -2.179 -1.723 0.478
H -0.129 -0.163 1.907
H -1.407 0.742 1.076
H 1.239 1.621 1.073
H 2.104 0.658 -1.074

Changing bonds at start, saddle and product (Å; atoms numbered as listed): O8–H13 0.96, 1.37, 2.61; N6–H13 2.33, 1.33, 1.01